Calculated reactions, lowest barriers found (gas phase, electronic energies; relative to the pair in contact; products in contact)

**COC(=O)CC=O.[Cl-]**

| product | barrier (kJ/mol) | reaction energy (kJ/mol) |
|---|---|---|
| C=C([O-])OC.O=CCl | 175 ± 2 | 170 ± 2 |
| COC(C)=O.[C-]#[O+].[Cl-] | 191 ± 2 | 5 ± 2 |
| C=C[O-].COC(=O)Cl | 218 ± 2 | 196 ± 2 |
| CCl.O=CCC(=O)[O-] | 291 ± 2 | 58 ± 2 |

**C#CCC=O.C[S-]**

| product | barrier (kJ/mol) | reaction energy (kJ/mol) |
|---|---|---|
| C#C/C=C\[O-].CS | 25 ± 2 | -13 ± 2 |
| CS/C=[C-]\CC=O | 79 ± 2 | 38 ± 2 |
| [CH-]=C(CC=O)SC | 98 ± 2 | 59 ± 2 |
| C#CCC(O)C[S-] | 281 ± 2 | -74 ± 2 |

**C=C[O-].CC(C)CC=O**

| product | barrier (kJ/mol) | reaction energy (kJ/mol) |
|---|---|---|
| C=CO.CC(C)/C=C\[O-] | 38 ± 2 | 26 ± 2 |
| C=CO.CC(C)/C=C/[O-] | 44 ± 2 | 31 ± 2 |
| C=COCC(C)C.[CH-]=O | 308 ± 2 | 236 ± 2 |
| C=CO[C@@H](C)C[C@H](C)[O-] | 319 ± 2 | 79 ± 2 |

**CC(=O)CF.[CH2-]C#N**

| product | barrier (kJ/mol) | reaction energy (kJ/mol) |
|---|---|---|
| C/C([O-])=C/F.CC#N | 48 ± 2 | -36 ± 2 |
| C=C([O-])CF.CC#N | 50 ± 2 | -39 ± 2 |
| C/C([O-])=C\F.CC#N | 52 ± 2 | -27 ± 2 |
| C=C([O-])CF.C=C=N | 86 ± 2 | 76 ± 2 |
| C=C(C)OCC#N.[F-] | 203 ± 2 | 27 ± 2 |

**CC(=O)[N+](=O)[O-].[Br-]**

| product | barrier (kJ/mol) | reaction energy (kJ/mol) |
|---|---|---|
| CC(=O)Br.O=N[O-] | 104 ± 2 | 45 ± 3 |
| CC([O-])(N=O)OBr | 246 ± 2 | 202 ± 9 |

**O=CCCl.O=[N+]=O**

| product | barrier (kJ/mol) | reaction energy (kJ/mol) |
|---|---|---|
| O=[N+]1OCC(Cl)O1 | 190 ± 2 | 51 ± 2 |
| N#[O+].[O-]/[O+]=C\CCl | 192 ± 2 | 157 ± 2 |
| CC#[O+].O=[N+]([O-])Cl | 235 ± 2 | -35 ± 2 |
| O=NO.[O+]#CCCl | 413 ± 2 | -90 ± 2 |

**O=CCC(F)F.[OH-]**

| product | barrier (kJ/mol) | reaction energy (kJ/mol) |
|---|---|---|
| O.O=CC[C-](F)F | 46 ± 2 | 43 ± 2 |

**CC#CCC=O.[OH-]**

| product | barrier (kJ/mol) | reaction energy (kJ/mol) |
|---|---|---|
| O.[CH2-]C#CCC=O | 4 ± 1 | -50 ± 1 |
| C/C(O)=[C-]/CC=O | 41 ± 1 | -55 ± 1 |